CP(C)/C=C/O with 10 partners: lowest computed barriers found (gas phase, no zero-point energy; relative to separate molecules; products apart, ions in contact; closed-shell steps only; ±0.7 kcal/mol)

| partner | products | barrier (kcal/mol) | reaction energy (kcal/mol) |
|---|---|---|---|
| dimethylborane | CB(C)C(CO)P(C)C | 3 | -28 |
| N,N-dimethylvinylamine | CC=[N+](C)C.CP(C)/C=C/[O-] | 18 | +15 |
| acetic acid | CP(C)C(C=O)C(C)(O)O | 26 | -7 |
| vinyl alcohol | C[C@H](O)[C@@H](C=O)P(C)C | 26 | -31 |
| isoprene | CC1=CC[C@H](P(C)C)[C@@H](O)C1 | 27 | -39 |
| 1-methoxybutadiene | CO[C@H]1C=CC[C@@H](P(C)C)[C@@H]1O | 29 | -36 |
| formonitrile oxide | CP(C)/C=C/O/C=N\O | 30 | -23 |
| hydrogen sulfide | CP(C)CC(O)S | 41 | -17 |
| water | CP(C)CC(O)O | 51 | -18 |
| trimethylamine | C/C(O)=C\P(C)C.CNC | 95 | -8 |